Calculated relative energies of isomers, kcal/mol (gas phase, electronic energies; best shapes found; from a machine-learned potential)

| isomer | energy |
|---|---|
| C=C(N)/C(C)=C(O)\C=N\S | 0.0 |
| C/C(N)=C(C)\C(O)=C/N=S | 9.8 ± 2.1 |
| C/C(N)=C(/C)C(O)C#[N+][S-] | 12.0 ± 0.7 |
| C/C(N)=C(/C)C(O)=C=NS | 20.9 ± 0.7 |

| isomer | energy |
|---|---|
| N=C1OCC(F)O1 | 0.0 |
| N=COC(F)C=O | 17.0 ± 0.5 |
| C=NOCC(=O)F | 36.3 ± 0.5 |
| FC1CON=CO1 | 42.5 ± 0.5 |
| FCC1OC=NO1 | 43.0 ± 0.5 |
| FC1CON[C]O1 | 75.1 ± 0.5 |
| [C-]#[N+]OCC(O)F | 77.9 ± 0.5 |

| isomer | energy |
|---|---|
| CS(=O)C(O)CC(=O)CF | 0.0 |
| CS(=O)C(O)C/C(O)=C/F | 9.2 ± 0.7 |
| [CH2-][S+]1OC(O)(CF)CC1O | 19.0 ± 0.7 |
| [CH2-][S+](O)C(O)CC(=O)CF | 30.5 ± 0.7 |
| C[S+]1OC(O)(CF)C[C-]1O | 47.7 ± 0.7 |

| isomer | energy |
|---|---|
| Cc1occc1F | 0.0 |
| CC1=C(F)CC1=O | 11.5 ± 0.5 |
| CC1(F)C=CC1=O | 15.0 ± 0.5 |
| CC1(C=O)C=C1F | 51.3 ± 0.5 |
| C[C@]12O[C@H]1C=C2F | 59.4 ± 0.5 |
| CC1=C(F)[C@@H]2O[C@H]12 | 60.4 ± 0.5 |

| isomer | energy |
|---|---|
| CC[C@@H](NO)[C@@H](O)C=O | 0.0 |
| C[C@@H](C=O)[C@H](CO)NO | 2.4 ± 0.6 |
| C[C@H]1[C@@H](O)[C@H](O)[C@@H]1NO | 12.0 ± 0.6 |
| C[C@H](/C=N/O)[C@@H](O)[CH-][OH2+] | 72.4 ± 0.6 |

| isomer | energy |
|---|---|
| CC(=O)C(C)(N)P | 0.0 |
| C/C(N)=C(/C)OP | 6.1 ± 0.5 |
| CC1=C(N)C[PH3]O1 | 23.5 ± 0.5 |

| isomer | energy |
|---|---|
| CC(=O)CC(O)C(C)C | 0.0 |
| C/C(O)=C/C(O)C(C)C | 9.7 ± 0.4 |
| C=C(O)CC(O)C(C)C | 12.2 ± 0.4 |
| CC(C)[C@H]1C[C@](C)(O)O1 | 12.8 ± 0.4 |

| isomer | energy |
|---|---|
| C[C@]1(O)CS[C@H](O)C1 | 0.0 |
| CSC(O)CC(C)=O | 5.5 ± 0.6 |
| C=C(O)CC(O)SC | 17.0 ± 0.6 |
| CS[C@H]1C[C@@](C)(O)O1 | 17.8 ± 0.6 |
| CSC(O)/C=C(\C)O | 18.4 ± 0.6 |

| isomer | energy |
|---|---|
| O=C(O)CC(O)CC(=O)CCl | 0.0 |
| O=C(O)CC(O)/C=C(\O)CCl | 5.9 ± 0.8 |
| O=C(CCl)CC1CC(O)(O)O1 | 24.4 ± 0.8 |

| isomer | energy |
|---|---|
| CC/C(N)=C(\CCl)C(=O)O | 0.0 |
| CCC(=N)C(CCl)C(=O)O | 9.2 ± 0.7 |
| NC1(C(CCl)=C(O)O)CC1 | 39.5 ± 0.7 |